Computed reactions, easiest found (electronic energies, gas phase; relative to the pair in contact; products in contact)

reactant: FC(F)C1=CC1.[OH-]
product: OC1C[C-]1C(F)F
barrier: 27 ± 2 kJ/mol
reaction energy: -113 ± 2 kJ/mol

reactant: FC(F)C1=CC1.[OH-]
product: OC/C=[C-]/C(F)F
barrier: 140 ± 2 kJ/mol
reaction energy: -137 ± 2 kJ/mol

reactant: C1=C(Cc2ccccc2)C1.[OH-]
product: O.[c-]1ccccc1CC1=CC1
barrier: 41 ± 2 kJ/mol
reaction energy: 38 ± 2 kJ/mol

reactant: C1=C(Cc2ccccc2)C1.[OH-]
product: OC1(Cc2ccccc2)[CH-]C1
barrier: 51 ± 2 kJ/mol
reaction energy: -27 ± 2 kJ/mol

reactant: C1=C(Cc2ccccc2)C1.[OH-]
product: OC1C[C-]1Cc1ccccc1
barrier: 70 ± 2 kJ/mol
reaction energy: -43 ± 2 kJ/mol

reactant: CC(=O)CC1=CC1.C[S-]
product: CSC1C[C-]1CC(C)=O
barrier: 44 ± 3 kJ/mol
reaction energy: 7 ± 3 kJ/mol

reactant: CC(=O)CC1=CC1.C[S-]
product: C=C([O-])CC1=CC1.CS
barrier: 69 ± 3 kJ/mol
reaction energy: 53 ± 3 kJ/mol

reactant: CC(=O)CC1=CC1.C[S-]
product: [CH2-]/C(=C/SC)CC(C)=O
barrier: 126 ± 3 kJ/mol
reaction energy: -116 ± 3 kJ/mol

reactant: CC(=O)CC1=CC1.C[S-]
product: CSC/C=[C-]/CC(C)=O
barrier: 130 ± 3 kJ/mol
reaction energy: -32 ± 3 kJ/mol

reactant: CC(=O)CC1=CC1.C[S-]
product: [CH2-]/C=C(\CC(C)=O)SC
barrier: 137 ± 3 kJ/mol
reaction energy: -114 ± 3 kJ/mol

reactant: CC(=O)C1=CC1.C[S-]
product: CSC1(C(C)=O)[CH-]C1
barrier: 35 ± 2 kJ/mol
reaction energy: -15 ± 2 kJ/mol

reactant: CC(=O)C1=CC1.C[S-]
product: C=C/C(SC)=C(/C)[O-]
barrier: 108 ± 2 kJ/mol
reaction energy: -208 ± 2 kJ/mol

reactant: C[S-].C[Si](C)(C)C1=CC1
product: CSC1([Si](C)(C)C)[CH-]C1
barrier: 62 ± 3 kJ/mol
reaction energy: 15 ± 3 kJ/mol

reactant: C[S-].C[Si](C)(C)C1=CC1
product: [CH2-]/C=C(/SC)[Si](C)(C)C
barrier: 84 ± 3 kJ/mol
reaction energy: -134 ± 3 kJ/mol

reactant: C[S-].C[Si](C)(C)C1=CC1
product: CSC/C=[C-]\[Si](C)(C)C
barrier: 102 ± 3 kJ/mol
reaction energy: -30 ± 3 kJ/mol

reactant: C[S-].C[Si](C)(C)C1=CC1
product: [CH2-]/C=C(\SC)[Si](C)(C)C
barrier: 136 ± 3 kJ/mol
reaction energy: -143 ± 3 kJ/mol

reactant: C[S-].C[Si](C)(C)C1=CC1
product: [CH2-]/C(=C/SC)[Si](C)(C)C
barrier: 136 ± 3 kJ/mol
reaction energy: -99 ± 3 kJ/mol

reactant: C[S-].C[Si](C)(C)C1=CC1
product: CS.[CH2-]C#C[Si](C)(C)C
barrier: 146 ± 9 kJ/mol
reaction energy: -25 ± 3 kJ/mol

reactant: C=CCC1=CC1.C[S-]
product: C=CCC1(SC)[CH-]C1
barrier: 62 ± 2 kJ/mol
reaction energy: 18 ± 3 kJ/mol

reactant: C=CCC1=CC1.C[S-]
product: C=CC[C-]1CC1SC
barrier: 67 ± 2 kJ/mol
reaction energy: 13 ± 2 kJ/mol

reactant: C=CCC1=CC1.C[S-]
product: [CH-]=C(CC=C)CSC
barrier: 121 ± 2 kJ/mol
reaction energy: -12 ± 2 kJ/mol

reactant: C=CCC1=CC1.C[S-]
product: C=CC/C([CH2-])=C\SC
barrier: 124 ± 2 kJ/mol
reaction energy: -108 ± 2 kJ/mol

reactant: C1=CC1.C[S-]
product: CSC1[CH-]C1
barrier: 42 ± 2 kJ/mol
reaction energy: 16 ± 2 kJ/mol

reactant: C1=CC1.C[S-]
product: [CH2-]/C=C/SC
barrier: 131 ± 1 kJ/mol
reaction energy: -117 ± 1 kJ/mol

reactant: C[S-].ClCC1=CC1
product: CSC1(CCl)[CH-]C1
barrier: 18 ± 2 kJ/mol
reaction energy: -6 ± 2 kJ/mol

reactant: C[S-].ClCC1=CC1
product: C=C1CC1SC.[Cl-]
barrier: 30 ± 2 kJ/mol
reaction energy: -170 ± 2 kJ/mol

reactant: C[S-].ClCC1=CC1
product: C=CC(=C)SC.[Cl-]
barrier: 114 ± 2 kJ/mol
reaction energy: -262 ± 2 kJ/mol

reactant: C[S-].ClCC1=CC1
product: CSC/C=[C-]/CCl
barrier: 120 ± 2 kJ/mol
reaction energy: -49 ± 2 kJ/mol